Easiest reactions found, calculated (gas phase, no zero-point energy; products apart; closed-shell steps only; from a machine-learned potential)

reactant: CO[C@H](C)O[C@@H](O)C=O
product: COC(C)O.O=CC=O
barrier: 47.8 ± 0.4 kcal/mol
reaction energy: +14.9 ± 0.4 kcal/mol

reactant: CO[C@H](C)O[C@@H](O)C=O
product: COC(C)=O.O/C=C/O
barrier: 58.0 ± 0.4 kcal/mol
reaction energy: +3.0 ± 0.4 kcal/mol

reactant: CO[C@H](C)O[C@@H](O)C=O
product: C=COC.O=CC(O)O
barrier: 60.7 ± 0.4 kcal/mol
reaction energy: +20.2 ± 0.4 kcal/mol

reactant: CO[C@H](C)O[C@@H](O)C=O
product: COC(C)O/C(O)=C\O
barrier: 80.1 ± 0.4 kcal/mol
reaction energy: +9.9 ± 0.4 kcal/mol

reactant: CO[C@H](C)O[C@@H](O)C=O
product: COC(CC=O)OCO
barrier: 102.4 ± 0.4 kcal/mol
reaction energy: +2.1 ± 0.4 kcal/mol

reactant: CC1=CC[C@H](CCS)[C@@H]1O
product: CC1=CC(CCS)C=C1.O
barrier: 66.0 ± 0.7 kcal/mol
reaction energy: +9.9 ± 0.7 kcal/mol

reactant: CC1=CC[C@H](CCS)[C@@H]1O
product: C=C[C@H]1CC=C(C)[C@H]1O.S
barrier: 71.2 ± 0.8 kcal/mol
reaction energy: +21.4 ± 0.7 kcal/mol

reactant: CC1=CC[C@H](CCS)[C@@H]1O
product: C[C@@H]1[C@H]2C[C@H](CCS)[C@@]12O
barrier: 81.4 ± 2.1 kcal/mol
reaction energy: +30.4 ± 0.7 kcal/mol

reactant: CC1=CC[C@H](CCS)[C@@H]1O
product: C=S.CC1=CC[C@H](C)[C@@H]1O
barrier: 83.0 ± 0.7 kcal/mol
reaction energy: +26.8 ± 0.7 kcal/mol

reactant: CC1=CC[C@H](CCS)[C@@H]1O
product: C/C(=C/O)[C@H]1C[C@@H]1CCS
barrier: 86.4 ± 2.1 kcal/mol
reaction energy: +21.4 ± 0.7 kcal/mol

reactant: CC1=CC[C@H](CCS)[C@@H]1O
product: C/C(C=O)=C/CCCCS
barrier: 86.4 ± 0.7 kcal/mol
reaction energy: +7.4 ± 0.7 kcal/mol

reactant: CC1=CC[C@H](CCS)[C@@H]1O
product: C/C=C/CC(C=O)CCS
barrier: 89.6 ± 0.7 kcal/mol
reaction energy: +10.6 ± 0.7 kcal/mol

reactant: COCC/N=C1/CN1
product: C=N.[C-]#[N+]CCOC
barrier: 33.3 ± 0.6 kcal/mol
reaction energy: +5.3 ± 0.6 kcal/mol

reactant: COCC/N=C1/CN1
product: C=C(N)/N=C\COC
barrier: 54.7 ± 2.1 kcal/mol
reaction energy: -21.7 ± 0.6 kcal/mol

reactant: COCC/N=C1/CN1
product: COCCNC1=NC1
barrier: 55.7 ± 0.6 kcal/mol
reaction energy: -5.0 ± 0.6 kcal/mol

reactant: CN1CSC(Br)C(O)=N1
product: CN1CSC(Br)C(=O)N1
barrier: 43.7 ± 0.6 kcal/mol
reaction energy: -1.9 ± 0.6 kcal/mol

reactant: CN1CSC(Br)C(O)=N1
product: C/N=N/C(O)=C\Br.C=S
barrier: 58.4 ± 0.6 kcal/mol
reaction energy: +45.8 ± 0.6 kcal/mol

reactant: CN1CSC(Br)C(O)=N1
product: CN1NC(O)=CSC1Br
barrier: 72.8 ± 0.6 kcal/mol
reaction energy: +9.6 ± 0.6 kcal/mol

reactant: C#CCC(=N)C(P)C[SiH3]
product: N=C1CC=C[SiH2]CC1P
barrier: 57.7 ± 0.7 kcal/mol
reaction energy: -36.4 ± 0.6 kcal/mol

reactant: C#CCC(=N)C(P)C[SiH3]
product: C#C/C=C(/N)C(P)C[SiH3]
barrier: 62.2 ± 0.6 kcal/mol
reaction energy: -2.5 ± 0.6 kcal/mol

reactant: C#CCC(=N)C(P)C[SiH3]
product: C#CC[C@]1(N)P[C@H]1C[SiH3]
barrier: 66.9 ± 2.1 kcal/mol
reaction energy: +2.4 ± 0.6 kcal/mol

reactant: Cl[C@H]1CCSS[C@@H]1Cl
product: Cl.ClC1=CSSCC1
barrier: 53.2 ± 0.6 kcal/mol
reaction energy: +19.5 ± 0.6 kcal/mol

reactant: Cl[C@H]1CCSS[C@@H]1Cl
product: Cl.ClC1=CCCSS1
barrier: 66.4 ± 0.6 kcal/mol
reaction energy: +18.6 ± 0.6 kcal/mol

reactant: Cl[C@H]1CCSS[C@@H]1Cl
product: S=CC[C@H](Cl)[C@H](S)Cl
barrier: 69.4 ± 2.1 kcal/mol
reaction energy: +25.2 ± 0.6 kcal/mol

reactant: Cl[C@H]1CCSS[C@@H]1Cl
product: S=C(Cl)C(Cl)CCS
barrier: 76.4 ± 2.1 kcal/mol
reaction energy: +21.9 ± 0.6 kcal/mol

reactant: Cl[C@H]1CCSS[C@@H]1Cl
product: C=C[C@H](Cl)[C@@H](Cl)SS
barrier: 79.7 ± 0.6 kcal/mol
reaction energy: +22.7 ± 0.6 kcal/mol

reactant: Cl[C@H]1CCSS[C@@H]1Cl
product: C[C@H]1SS[C@H](Cl)[C@H]1Cl
barrier: 94.2 ± 0.7 kcal/mol
reaction energy: +4.7 ± 0.6 kcal/mol